Computed reactions, easiest found (gas phase, electronic energies; reactants and products apart; closed-shell steps only; ±0.6 kcal/mol)

{
  "reactant": "O=C1C2ONCCN12",
  "reactions_kcal_mol": [
    {
      "product": "C1CNOC2OC2=N1",
      "barrier": 22,
      "reaction_energy": 13,
      "type": "[1,3] shift of a group"
    },
    {
      "product": "C1=NCCNO1.[C-]#[O+]",
      "barrier": 26,
      "reaction_energy": -25,
      "type": "retro-[2+1] cycloaddition"
    },
    {
      "product": "C=N.C=NC(=O)C=O",
      "barrier": 31,
      "reaction_energy": -27
    },
    {
      "product": "O[C@]12[C@@H]3ON1CCN32",
      "barrier": 61,
      "reaction_energy": 9
    }
  ]
}

* * *

{
  "reactant": "C#CC1(F)C=C1.C=C1COC1S",
  "reactions_kcal_mol": [
    {
      "product": "C#C[C@]1(F)C[C@H]1CC1=C(S)OC1",
      "barrier": 27,
      "reaction_energy": -44,
      "type": "addition"
    },
    {
      "product": "C#C[C@]1(F)C[C@H]1CC1=CO[C@H]1S",
      "barrier": 28,
      "reaction_energy": -43,
      "type": "addition"
    },
    {
      "product": "C=C(CC1=C(S)OC1)C1(F)C=C1",
      "barrier": 34,
      "reaction_energy": -41,
      "type": "addition"
    },
    {
      "product": "FC1(/C=C/CC2=C(S)OC2)C=C1",
      "barrier": 34,
      "reaction_energy": -40,
      "type": "addition"
    },
    {
      "product": "FC1(/C=C/CC2=COC2S)C=C1",
      "barrier": 34,
      "reaction_energy": -40,
      "type": "addition"
    },
    {
      "product": "C=C(CC1=COC1S)C1(F)C=C1",
      "barrier": 35,
      "reaction_energy": -40,
      "type": "addition"
    },
    {
      "product": "C=C1COC1SC(=C)C1(F)C=C1",
      "barrier": 50,
      "reaction_energy": -40,
      "type": "addition"
    }
  ]
}

* * *

{
  "reactant": "N[C@H]1C[C@H]1C[SiH2]O",
  "reactions_kcal_mol": [
    {
      "product": "C=CC(C)N.O=[SiH2]",
      "barrier": 57,
      "reaction_energy": 41
    },
    {
      "product": "CC(CC=N)[SiH2]O",
      "barrier": 60,
      "reaction_energy": -12
    },
    {
      "product": "C=C(CN)C[SiH2]O",
      "barrier": 66,
      "reaction_energy": -7
    },
    {
      "product": "C/C(=C/N)C[SiH2]O",
      "barrier": 69,
      "reaction_energy": -14
    },
    {
      "product": "C[C@@H]1C[C@@H]1N.O=[SiH2]",
      "barrier": 71,
      "reaction_energy": 47
    }
  ]
}

* * *

{
  "reactant": "NCC/C=[NH+]/[B-](F)(F)F",
  "reactions_kcal_mol": [
    {
      "product": "F.FB(F)NC1CCN1",
      "barrier": 33,
      "reaction_energy": 38,
      "type": "loss of hydrogen fluoride"
    },
    {
      "product": "C=C[NH2+][B-](F)(F)F.C=N",
      "barrier": 41,
      "reaction_energy": 30
    },
    {
      "product": "NCCC(F)NB(F)F",
      "barrier": 42,
      "reaction_energy": 16,
      "type": "[1,3] shift of a group"
    },
    {
      "product": "F[B-](F)(F)[NH2+]C1CCN1",
      "barrier": 45,
      "reaction_energy": 8
    },
    {
      "product": "F.NCC[C]NB(F)F",
      "barrier": 68,
      "reaction_energy": 81,
      "type": "loss of hydrogen fluoride"
    }
  ]
}

* * *

{
  "reactant": "Br.C#CNC(C)=O",
  "reactions_kcal_mol": [
    {
      "product": "C#CNC(C)(O)Br",
      "barrier": 16,
      "reaction_energy": 4,
      "type": "addition"
    },
    {
      "product": "C=C(Br)NC(C)=O",
      "barrier": 16,
      "reaction_energy": -36,
      "type": "addition"
    },
    {
      "product": "Br.C=C=NC(C)=O",
      "barrier": 17,
      "reaction_energy": -6
    },
    {
      "product": "Br.Cc1ncco1",
      "barrier": 19,
      "reaction_energy": -30
    },
    {
      "product": "CC(=O)N/C=C/Br",
      "barrier": 44,
      "reaction_energy": -37,
      "type": "addition"
    }
  ]
}

* * *

{
  "reactant": "C#CC(=O)CCC(N)=O",
  "reactions_kcal_mol": [
    {
      "product": "C#CC1(O)CC=C(N)O1",
      "barrier": 52,
      "reaction_energy": 23
    },
    {
      "product": "C#CC1(O)CCC(=N)O1",
      "barrier": 56,
      "reaction_energy": 12
    },
    {
      "product": "O=C1CCC(O)=C=CN1",
      "barrier": 57,
      "reaction_energy": 8
    },
    {
      "product": "NC12CCC(=C=CO1)O2",
      "barrier": 63,
      "reaction_energy": 55
    },
    {
      "product": "O=C1C=CNC(=O)CC1",
      "barrier": 86,
      "reaction_energy": -32
    },
    {
      "product": "C#CC(=O)CC.N=C=O",
      "barrier": 88,
      "reaction_energy": 17,
      "type": "loss of isocyanic acid"
    }
  ]
}

* * *

{
  "reactant": "BC.C#CCC#N",
  "reactions_kcal_mol": [
    {
      "product": "CB/C=C/CC#N",
      "barrier": -1,
      "reaction_energy": -55,
      "type": "addition"
    },
    {
      "product": "C=C(BC)CC#N",
      "barrier": -1,
      "reaction_energy": -54,
      "type": "addition"
    },
    {
      "product": "C#CCC=NBC",
      "barrier": 5,
      "reaction_energy": -41,
      "type": "addition"
    },
    {
      "product": "B/C(=C\\C)CC#N",
      "barrier": 14,
      "reaction_energy": -43
    },
    {
      "product": "BC(C#C)C#N.C",
      "barrier": 34,
      "reaction_energy": -3
    }
  ]
}

* * *

{
  "reactant": "CC(C)C(=O)CCC(=O)[SiH3]",
  "reactions_kcal_mol": [
    {
      "product": "CC(C)C1(O)CC=C([SiH3])O1",
      "barrier": 39,
      "reaction_energy": 0
    },
    {
      "product": "CC(C)C1=CCC(O)([SiH3])O1",
      "barrier": 41,
      "reaction_energy": 6
    },
    {
      "product": "CC(C)=C1CCC(O)([SiH3])O1",
      "barrier": 44,
      "reaction_energy": 5
    },
    {
      "product": "CC(C)C1(O)CCC(=[SiH2])O1",
      "barrier": 54,
      "reaction_energy": 22
    },
    {
      "product": "CC(C)[C@H]1CC[C@@]2(O[SiH2]2)O1",
      "barrier": 56,
      "reaction_energy": -4
    },
    {
      "product": "CC(C)C(=O)CCC(O)=[SiH2]",
      "barrier": 58,
      "reaction_energy": 26,
      "type": "[1,3] hydrogen shift"
    },
    {
      "product": "CC(C)C(=O)C/C=C(/O)[SiH3]",
      "barrier": 64,
      "reaction_energy": 8,
      "type": "[1,3] hydrogen shift"
    },
    {
      "product": "CC(C)C(=O)C/C=C(\\O)[SiH3]",
      "barrier": 69,
      "reaction_energy": 3,
      "type": "[1,3] hydrogen shift"
    }
  ]
}